Lowest calculated barriers found (gas phase, no zero-point energy; reactants and products apart; closed-shell steps only; from a machine-learned potential)

Start: C=C(C)SC(C)CO

| product | barrier (kcal/mol) | reaction energy (kcal/mol) | kind |
|---|---|---|---|
| C/C=C/O.CC(C)=S | 47 ± 1 | 17 ± 1 |  |
| C=CCO.CC(C)=S | 49 ± 1 | 22 ± 1 |  |
| C/C=C\O.CC(C)=S | 51 ± 1 | 17 ± 1 |  |
| C=C(C)SCC(C)O | 75 ± 1 | 0 ± 1 |  |
| C=C=C.CC(S)CO | 90 ± 1 | 37 ± 1 |  |
| C=C(C)SCC.C=O | 95 ± 1 | 21 ± 1 | loss of formaldehyde |
| CC1(C)CC(CO)S1 | 100 ± 1 | -5 ± 1 |  |


Start: C=C=C1CSC1.CC1N=C1Br

| product | barrier (kcal/mol) | reaction energy (kcal/mol) | kind |
|---|---|---|---|
| C=C(C1=CSC1)[C@]1(Br)N[C@H]1C | 20 ± 1 | -51 ± 1 | addition |
| C=CC1(N2C(C)=C2Br)CSC1 | 38 ± 1 | -3 ± 1 | addition |


Start: CPC(N)S.FC1=CNCN1

| product | barrier (kcal/mol) | reaction energy (kcal/mol) | kind |
|---|---|---|---|
| CP[C@H](N)S[C@@]1(F)CNCN1 | 25 ± 1 | -31 ± 1 | addition |
| CP([C@H](N)S)[C@]1(F)[CH-][NH2+]CN1 | 53 ± 1 | 21 ± 1 | addition |


Start: CC[C@H]1[SiH2][C@@]1(C)CS

| product | barrier (kcal/mol) | reaction energy (kcal/mol) | kind |
|---|---|---|---|
| C=C(C)C(CC)[SiH2]S | 32 ± 1 | -37 ± 1 |  |
| C=C(CS)C([SiH3])CC | 45 ± 1 | -8 ± 1 |  |
| CC[C@H]1[SiH2]SC[C@H]1C | 47 ± 1 | -50 ± 1 |  |
| CC[C@@H]1C[C@]1(C)[SiH2]S | 60 ± 2 | -31 ± 1 |  |
| C=S.CC[C@H]1[SiH2][C@@H]1C | 78 ± 1 | 28 ± 1 |  |


Start: C=COCC(=O)ON

| product | barrier (kcal/mol) | reaction energy (kcal/mol) | kind |
|---|---|---|---|
| C=C(ON)OCC=O | 57 ± 1 | 18 ± 1 | [3,3] sigmatropic shift |
| C=CO/C=C(/O)ON | 78 ± 1 | 27 ± 1 | [1,3] hydrogen shift |


Start: OSc1cc(=S)oo1

| product | barrier (kcal/mol) | reaction energy (kcal/mol) | kind |
|---|---|---|---|
| O=C(/C=C1\OS1)SO | 3 ± 1 | -20 ± 1 | [1,5] shift of a group |